Calculated start, saddle point and product (gas phase, no zero-point energy; from a machine-learned potential, ±0.3 kcal/mol)

[SiH3]C(Cl)Cl → ClC[SiH2]Cl

8
reactant, positions in Å
C 0.14 0.43 -0.82
Cl 1.67 1.31 -0.66
Cl -1.21 1.56 -1.08
Si -0.18 -0.58 0.75
H 0.22 -0.16 -1.72
H 0.92 -1.53 0.91
H -1.46 -1.29 0.58
H -0.24 0.36 1.87

8
transition state, 51.0 kcal/mol above the reactant
C -0.80 -0.46 0.51
Cl -1.32 0.04 2.01
Cl 1.62 -1.38 0.54
Si 0.51 0.36 -0.47
H -1.41 -1.26 0.10
H -0.82 1.14 -0.88
H 0.87 -0.09 -1.83
H 1.24 1.45 0.17

8
product, -40.8 kcal/mol relative to the reactant
C -0.98 -0.09 0.15
Cl -1.18 0.19 1.90
Cl 1.92 -1.36 0.53
Si 0.82 0.12 -0.33
H -1.34 -1.09 -0.07
H -1.61 0.63 -0.37
H 0.93 -0.02 -1.79
H 1.32 1.42 0.13

Bond lengths, start to saddle to product (Å; atoms in order): C1–Cl3 1.78, 2.59, 3.19; Si4–H6 1.47, 1.60, 2.48; C1–H6 2.73, 2.13, 1.09; Cl3–Si4 3.00, 2.30, 2.04